Calculated relative energies of isomers, kJ/mol (electronic energies, gas phase; best shapes found; from a machine-learned potential, ±2 kJ/mol)

CC#CCCC#N  0
C/C=C1\CC1C#N  31
C#C/C(C)=N\C=C  95
CC#CCC=C=N  118
CC1=CCC=C=N1  126
C=C=NC(C)=C=C  134
C=C=C(C)C1=NC1  162
CC#CCC1C=N1  187

CCOc1coc(F)c1  0
CCOC1=C=C(F)OC1  163
CCOC(C#CF)C=O  213
CCO/C(C#CF)=C/O  221
CCOC1C=C=C(F)O1  231

N#CCCOc1ccccc1  0
N#C[C@@H]1COC2=CCC=C[C@@H]21  78
N=C=CCOc1ccccc1  112

O=C1SN=C(O)C1=O  0
O=C1NSC(=O)C1=O  0
O=C=NSC(=O)C=O  8